Loss of ammonia: 6 computed examples (gas phase, electronic energies; products apart; closed-shell steps only; ±3 kJ/mol)

reaction energy in kJ/mol
- NOC(Cl)C(N)(O)O → N.NOC(Cl)C(=O)O: 14
- C=C(C)[C@@H](CP)[C@H](N)O → C=C(C)C(C=O)CP.N: 38
- NC1(N)C(=S)COC1=S → N.N=C1C(=S)COC1=S: 63
- CC(N(C)N)P(O)C#N → C/N=C(\C)P(O)C#N.N: -56
- C#CC(CN)OCC → C#CC(=C)OCC.N: 41
- CCO[C@@H](C)O[C@@H](C)N → C=COC(C)OCC.N: 90